Calculated reactions and barriers (gas phase, no zero-point energy; reactants and products apart; closed-shell steps only; machine-learned potential, ±0.6 kcal/mol)

COC[O:1][CH2:2]OC.O[NH2:3] → COC[OH:1].CO[CH2:2][NH:3]O (exchange): broken O1–C2, N3–H4; formed O1–H4, C2–N3; Ea = 60 kcal/mol   reaction energy -2 kcal/mol

COCOC[O:2][CH3:1].N[OH:3] → COCOC[OH:2].N[O:3][CH3:1] (exchange): broken C1–O2, O3–H4; formed C1–O3, O2–H4; Ea = 80 kcal/mol   reaction energy -1 kcal/mol